Addition, calculated (gas phase, no zero-point energy; relative to separate molecules; machine-learned potential, ±0.8 kcal/mol)

(barrier, reaction energy; kcal/mol)
C=O.CN(N)C(=O)C#N → C/[N+]([NH-])=C(/C#N)OCO: 50.3, 16.5
CC=C=C=CC.O=CCC#CO → C=CC(=C=CC)OCCC#CO: 46.4, -16.2
C=CC#COO.C=NCC[SiH3] → C=NCC[SiH2]CC=C=COO: 33.5, -40.0
C=C=C(N)ON.C=CN(C)C=S → C=C(C(=N)ON)C(C)N(C)C=S: 27.3, -52.8
CSCC(=O)P.NN=C=CCO → CSCC(=O)PC([C]NN)CO: 35.7, 1.2
C=NC(=C)CO.S=C1CCP1 → C=N/C(=C\O)CSC1CCP1: 19.1, -29.3